Loss of water, calculated (gas phase, electronic energies; products apart; closed-shell steps only; from a machine-learned potential)

(barrier, reaction energy; kcal/mol)
C/N=C\N(C)O | C=N/C=N/C.O | 54.3 ± 2.0 | -23.4 ± 0.4
CC[C@@H](C)[C@H](OC)[C@@](C)(N)O | CC[C@@H](C)[C@H](OC)C(C)=N.O | 58.2 ± 0.8 | 10.9 ± 0.8
CC(C)CN(O)CO | CC(C)/C=N/CO.O | 59.0 ± 0.6 | -21.9 ± 0.6
NC[C@@H]1C(S)=CSC[C@H]1O | NCC1C=CSC=C1S.O | 68.9 ± 0.7 | 10.7 ± 0.7
CCCC(O)(Cl)CCl | CC/C=C(/Cl)CCl.O | 80.6 ± 0.6 | 19.6 ± 0.6
CC(O)/C=N/O | C/C=C/N=O.O | 81.2 ± 0.4 | 24.6 ± 0.4